Lowest calculated barriers found (gas phase, no zero-point energy; reactants and products apart; ±2 kJ/mol)

**NC1=CCCC1(N)F**
1. F.N=C1CCC=C1N; reaction energy 39 kJ/mol   activation energy 123 kJ/mol  (loss of hydrogen fluoride)
2. F.NC1=CCC=C1N; reaction energy 63 kJ/mol   activation energy 161 kJ/mol  (loss of hydrogen fluoride)
3. F.NC1=C(N)CC=C1; reaction energy 81 kJ/mol   activation energy 179 kJ/mol  (loss of hydrogen fluoride)
4. NC1=C(N)C(F)CC1; reaction energy 18 kJ/mol   activation energy 182 kJ/mol  ([1,3] shift of a group)
5. NC1=C[CH-]CC1([NH3+])F; reaction energy 268 kJ/mol   activation energy 277 kJ/mol  ([1,4] hydrogen shift)
6. F.N=C1CCCC1=N; reaction energy 59 kJ/mol   activation energy 294 kJ/mol  (loss of hydrogen fluoride)
7. N.NC1=CCC=C1F; reaction energy 98 kJ/mol   activation energy 320 kJ/mol  (loss of ammonia)

---

**C[C@@]12C[C@]1([SiH3])O2**
1. C=C([SiH3])C(C)=O; reaction energy -223 kJ/mol   activation energy 71 kJ/mol
2. C=C(C)C(=O)[SiH3]; reaction energy -189 kJ/mol   activation energy 104 kJ/mol

---

**NC(=O)NO.Oc1cnco1**
1. N[C@@](O)(NO)[C@@H]1N=COC1=O; reaction energy -34 kJ/mol   activation energy 81 kJ/mol  (addition)
2. N=C(NO)OC1(O)CN=CO1; reaction energy 2 kJ/mol   activation energy 172 kJ/mol  (addition)

---

**CC(=O)C(N)F**
1. C[C@@]1(F)O[C@@H]1N; reaction energy 70 kJ/mol   activation energy 161 kJ/mol
2. CC(=O)C=N.F; reaction energy 59 kJ/mol   activation energy 195 kJ/mol  (loss of hydrogen fluoride)
3. C=C([O-])C=[NH2+].F; reaction energy 159 kJ/mol   activation energy 202 kJ/mol  (loss of hydrogen fluoride)
4. C=C(O)C(N)F; reaction energy 38 kJ/mol   activation energy 300 kJ/mol  ([1,3] hydrogen shift)
5. C/C(O)=C(/N)F; reaction energy 44 kJ/mol   activation energy 311 kJ/mol  ([1,3] hydrogen shift)